Loss of hydrogen, calculated (gas phase, no zero-point energy; closed-shell steps only; ±0.5 kcal/mol)

(barrier; kcal/mol)
C[BH-](C)C(C)C#[O+] | CB(C)C(C)=C=O.[H][H] | 23
C=C=C(CN)C[SiH3] | C=C=C1CN[SiH2]C1.[H][H] | 49
CC1=C(N)NOC1 | Cc1conc1N.[H][H] | 51
NC(N)=C(O)O | N=C(N)C(=O)O.[H][H] | 63
NC1=C(O)CO1 | N=C1OCC1=O.[H][H] | 70
NC1=C(N)OC(O)CO1 | N=C1OCC(O)OC1=N.[H][H] | 71
BNC(C)CO | OCC1CBN1.[H][H] | 75
CN1CCCC=C1N | CN1CCC=CC1=N.[H][H] | 89
C[C@H]1C[C@H](O)CO1 | CC1CC(=O)CO1.[H][H] | 90
BNC(C)CO | BNC(C)C=O.[H][H] | 92